Computed reactions, easiest found (electronic energies, gas phase; relative to separate molecules; products apart, ions in contact; closed-shell steps only; machine-learned potential, ±3 kJ/mol)

Start: C[SiH2]C(C)=N.N=C=C=C=S
1. C[SiH2]/C(C)=[NH+]/C(=N)C#C[S-]; Ea = 29 kJ/mol, ΔE -10 kJ/mol
2. CC(=N)[SiH](C)SC#CC=N; Ea = 156 kJ/mol, ΔE -136 kJ/mol
3. CC(=N)[SiH](C)NC#CC=S; Ea = 189 kJ/mol, ΔE -141 kJ/mol


Start: CBNC(C)=O.N#CSCN
1. C[B-](/N=C/SCN)=[NH+]/C(C)=O; Ea = 77 kJ/mol, ΔE -124 kJ/mol
2. C=C(NBC)OC(=N)SCN; Ea = 177 kJ/mol, ΔE +57 kJ/mol
3. CB/N=C(\C)OC(=N)SCN; Ea = 179 kJ/mol, ΔE +63 kJ/mol


Start: NC1(N)NOC(C#CS)O1
1. NC(N)=[NH+]OC(O)C#C[S-]; Ea = 179 kJ/mol, ΔE -19 kJ/mol
2. NC(N)=O.[NH-]OC=C=C=[SH+]; Ea = 210 kJ/mol, ΔE +140 kJ/mol
3. NC1(N)NOC=C=C(S)O1; Ea = 268 kJ/mol, ΔE +69 kJ/mol


Start: CC(N)N.N=C1CC1(N)O
1. CC(=N)C(N)=O.CC(N)N; Ea = 17 kJ/mol, ΔE -231 kJ/mol


Start: CC(N)C(O)O.OC1=NOC1S
1. CC([NH3+])C(O)O.OC1=NOC1[S-]; Ea = 6 kJ/mol, ΔE +1 kJ/mol


Start: C=[N+]=[N-].N#Cc1ccc(C=[N+]=[N-])cc1
1. N#CC1=CC=C(C=[N+]=[N-])[C@@H]2N=NC[C@H]12; Ea = 91 kJ/mol, ΔE -30 kJ/mol
2. N#CC1=CC=C(C=[N+]=[N-])[C@@H]2CN=N[C@H]12; Ea = 99 kJ/mol, ΔE -22 kJ/mol
3. [N-]=[N+]=Cc1ccc(C2=NCN=N2)cc1; Ea = 101 kJ/mol, ΔE -116 kJ/mol
4. N#CC1=C[C@@H]2CN=N[C@]2(C=[N+]=[N-])C=C1; Ea = 117 kJ/mol, ΔE +8 kJ/mol
5. C=N/N=C\c1ccc(C#N)cc1.N#N; Ea = 118 kJ/mol, ΔE -271 kJ/mol
6. N#C[C@@]12C=CC(C=[N+]=[N-])=C[C@@H]1N=NC2; Ea = 120 kJ/mol, ΔE +3 kJ/mol
7. N#CC1=C[C@@H]2N=NC[C@]2(C=[N+]=[N-])C=C1; Ea = 127 kJ/mol, ΔE +19 kJ/mol